[1,3] shift of a group, calculated barrier and reaction energy (electronic energies, gas phase; closed-shell steps only; ±0.6 kcal/mol)

(barrier, reaction energy; kcal/mol)
- CP(C)/C=N/N → C/P=C/N(C)N: 78.5, 13.1
- C#CC(C)(F)CBr → CC(=C=CF)CBr: 65.0, 1.4
- C[C@H](O)C#C[C@H](C)Br → CC=C=C(O)C(C)Br: 68.3, -3.6
- C=COC(=O)CCC#N → N#CCCC(=O)CC=O: 59.5, 0.9
- C=C(Cl)C(C)(Br)OC → CO/C(C)=C(/Cl)CBr: 31.7, -0.2
- CCSC(=O)CNC → CCOC(=S)CNC: 62.2, 10.5
- CNC(=O)C(=O)F → COC(=N)C(=O)F: 75.5, 17.4